[R]CCC(S)Br (loss of hydrogen bromide): calculated barriers against R (electronic energies, gas phase; products apart; lowest routes found; from a machine-learned potential, ±0.6 kcal/mol)

R = 2-hydroxyethyl: OCCCCC(S)Br → Br.OCCC/C=C/S

barrier, reaction energy (kcal/mol)
R = chloromethyl, 43, +19
R = difluoromethyl, 44, +19
R = 2-hydroxyethyl, 44, +19
R = cyclopropyl, 44, +20
R = isopropyl, 45, +19
R = H, 45, +19